Computed reactions, easiest found (gas phase, electronic energies; reactants and products apart; closed-shell steps only; machine-learned potential)

product, barrier, reaction energy (kcal/mol)

C=C=C=COC.S=C=C=CS
CC#CC(OC)SC#CC=S	10 ± 1	-26 ± 1
CO[C@H]1C#CC[C@H](S)C1=C=S	15 ± 1	-18 ± 1
COC1C#CCC(=C=CS)S1	18 ± 1	-11 ± 1
C=C=C1[C@H](S)C(=C=S)[C@H]1OC	26 ± 2	-29 ± 1

* * *

CC(Cl)OCBr.C[C@H]1C(=S)[C@H]1C
CC[C@H](C)C(=S)C[C@@H](Cl)OCBr	62 ± 1	-35 ± 1

* * *

COC(O)/C(C)=C(\C)O
C/C(O)=C(/C)C=O.CO	42 ± 1	5 ± 1
C=C(O)/C(C)=C/OC.O	55 ± 1	14 ± 1
CO[C@H]1O[C@@]1(C)[C@@H](C)O	71 ± 1	13 ± 1
C.COC(O)C(C)=C=O	92 ± 1	14 ± 1